Calculated reaction path (electronic energies, gas phase; ±0.8 kcal/mol)

CC(C#CO)N=O → CC1C(=C=O)N1O

12
reactant, positions in Å
C -0.6 1.4 0.5
C 0.2 0.5 -0.4
C 0.4 -0.8 0.1
C 0.6 -1.9 0.6
O 0.8 -3.1 1.2
N -0.6 0.3 -1.7
O -0.1 0.9 -2.7
H -1.6 1.0 0.7
H -0.8 2.4 -0.0
H -0.1 1.6 1.4
H 1.1 1.0 -0.7
H 1.3 -3.6 0.6

12
transition state, 36.4 kcal/mol above the reactant
C -0.7 1.6 0.5
C 0.3 0.5 0.0
C 0.5 -0.7 0.9
C 0.7 -1.8 0.6
O 0.8 -2.8 -0.2
N -0.4 -0.5 -0.9
O 0.4 -1.0 -1.7
H -1.6 1.1 0.8
H -0.9 2.3 -0.3
H -0.3 2.1 1.4
H 1.2 0.9 -0.4
H 0.6 -2.2 -1.2

12
product, -9.3 kcal/mol relative to the reactant
C -0.6 1.5 0.7
C 0.3 0.5 -0.0
C 0.1 -0.9 0.4
C 0.8 -2.0 0.8
O 1.3 -3.0 1.2
N -0.4 -0.5 -0.9
O 0.4 -0.8 -2.0
H -1.5 1.1 0.9
H -0.7 2.4 -0.0
H -0.1 1.9 1.5
H 1.2 0.8 -0.4
H -0.2 -1.2 -2.6

Changing bonds at start, saddle and product (Å; atoms numbered as listed): O5–H12 0.96, 1.18, 4.41; C3–N6 2.40, 1.96, 1.46; O7–H12 5.73, 1.32, 0.96


C/C(CN)=C(/N)CC(=S)CF → C=C(CN)[C@@]1(N)C[C@H](CF)S1

24
reactant, positions in Å
C -1.5 -0.5 0.9
C -0.0 -0.3 1.0
C 0.5 0.0 2.4
N 1.7 -0.8 2.7
C 0.7 -0.2 -0.1
N 2.1 -0.2 -0.0
C 0.2 -0.4 -1.5
C -0.3 0.9 -2.0
S 0.3 2.4 -1.7
C -1.4 0.7 -3.0
F -1.8 1.9 -3.7
H -1.8 -1.3 0.3
H -2.0 0.4 0.4
H -2.0 -0.5 1.9
H -0.3 -0.1 3.1
H 0.9 1.0 2.4
H 2.0 -0.7 3.7
H 1.4 -1.8 2.7
H 2.5 0.6 -0.6
H 2.5 -0.1 0.9
H 0.9 -0.8 -2.1
H -0.6 -1.1 -1.5
H -1.1 0.0 -3.8
H -2.3 0.3 -2.5

24
transition state, 36.1 kcal/mol above the reactant
C -1.4 -0.3 0.6
C 0.0 -0.3 1.0
C 0.5 0.3 2.3
N 1.5 -0.6 2.9
C 0.9 -0.5 -0.1
N 2.2 -0.6 0.0
C 0.3 -0.5 -1.5
C -0.6 0.7 -1.6
S 0.2 2.2 -1.3
C -1.7 0.6 -2.7
F -2.6 1.6 -2.5
H -1.8 -1.2 0.0
H -1.3 0.5 -0.5
H -2.1 0.1 1.3
H -0.3 0.4 2.9
H 1.0 1.2 2.1
H 1.9 -0.2 3.7
H 1.1 -1.5 3.1
H 2.8 -0.3 -0.8
H 2.6 -0.5 1.0
H 1.0 -0.5 -2.2
H -0.3 -1.4 -1.6
H -1.2 0.7 -3.7
H -2.2 -0.3 -2.6

24
product, -4.6 kcal/mol relative to the reactant
C -1.2 -1.0 1.4
C -0.1 -0.3 1.2
C 0.5 0.5 2.3
N 1.8 -0.1 2.7
C 0.6 -0.2 -0.2
N 1.9 -0.7 -0.1
C -0.3 -0.7 -1.4
C -1.0 0.5 -1.7
S 0.2 1.6 -0.8
C -1.3 0.8 -3.1
F -1.9 2.0 -3.3
H -1.7 -1.6 0.7
H -2.0 0.6 -1.1
H -1.6 -1.0 2.4
H -0.2 0.6 3.1
H 0.7 1.5 1.9
H 2.2 0.5 3.4
H 1.6 -1.0 3.1
H 2.4 -0.4 -0.9
H 2.4 -0.4 0.7
H 0.4 -0.9 -2.2
H -0.8 -1.7 -1.2
H -0.3 0.8 -3.6
H -1.9 0.0 -3.6

Changing bonds at start, saddle and product (Å; atoms numbered as listed): C1–H13 1.09, 1.48, 3.11; C5–S9 3.12, 3.02, 1.92; C8–H13 3.02, 1.27, 1.09


C=NC1=C=NC(F)=C(C)P1N → CC1=C(F)N=C2CN=C2P1N (ring closure (ring of 4))

18
reactant, positions in Å
C 2.9 1.3 -1.3
N 1.7 0.8 -1.3
C 0.9 1.1 -0.2
C 1.2 0.9 1.1
N 0.8 0.5 2.1
C -0.1 -0.5 1.9
F -0.2 -1.4 2.9
C -1.0 -0.5 0.9
C -2.2 -1.4 0.8
P -0.9 0.9 -0.3
N -1.1 0.1 -1.8
H 3.6 1.1 -2.1
H 3.3 2.0 -0.5
H -2.2 -2.2 1.6
H -3.1 -0.9 0.8
H -2.1 -2.0 -0.2
H -0.3 -0.4 -2.1
H -1.5 0.7 -2.5

18
transition state, 13.8 kcal/mol above the reactant
C 2.9 1.4 -0.8
N 1.7 1.0 -1.3
C 0.8 1.0 -0.4
C 1.4 0.9 0.8
N 1.2 0.2 1.8
C 0.0 -0.6 1.7
F -0.1 -1.5 2.7
C -1.0 -0.5 0.8
C -2.2 -1.4 0.8
P -1.0 0.9 -0.4
N -1.3 0.0 -1.9
H 3.8 1.0 -1.2
H 3.0 2.4 -0.3
H -2.2 -2.0 1.7
H -3.1 -0.8 0.9
H -2.3 -2.0 -0.1
H -0.5 -0.5 -2.3
H -1.7 0.6 -2.6

18
product, -26.2 kcal/mol relative to the reactant
C 2.7 1.5 -0.3
N 1.7 1.6 -1.4
C 0.7 1.1 -0.6
C 1.6 0.8 0.5
N 1.4 0.0 1.5
C 0.1 -0.5 1.5
F -0.0 -1.3 2.6
C -0.9 -0.5 0.7
C -2.2 -1.2 0.9
P -1.0 0.7 -0.7
N -1.2 -0.3 -2.1
H 3.6 0.8 -0.5
H 3.0 2.4 0.1
H -2.1 -1.8 1.8
H -3.0 -0.5 1.1
H -2.4 -1.8 0.1
H -0.4 -0.9 -2.4
H -1.7 0.1 -2.8

Changing bonds at start, saddle and product (Å; atoms numbered as listed): C1–C4 2.93, 2.26, 1.52